Calculated reactions, lowest barriers found (gas phase, electronic energies; reactants and products apart)

From CC(=O)C(C)=C=S
→ C/C(O)=C1/CC1=S: energy change 32.7 ± 0.5 kcal/mol, barrier 53.1 ± 0.5 kcal/mol
→ CC(=S)C(C)=C=O: energy change -1.2 ± 0.5 kcal/mol, barrier 54.9 ± 0.5 kcal/mol
→ C/C(C=S)=C1/CO1: energy change 32.6 ± 0.5 kcal/mol, barrier 61.0 ± 0.6 kcal/mol
→ C=C=O.CC#CS: energy change 46.7 ± 0.5 kcal/mol, barrier 64.2 ± 0.5 kcal/mol
→ C=C(O)C(C)=C=S: energy change 14.9 ± 0.5 kcal/mol, barrier 68.5 ± 0.5 kcal/mol
→ C=C(C=S)C(C)=O: energy change 4.4 ± 0.5 kcal/mol, barrier 72.7 ± 0.5 kcal/mol


From C/N=C\C1CN1.CC(Cl)=C=CO
→ C=C(Cl)/C(=C\O)[C@@H](NC)[C@H]1CN1: energy change -34.2 ± 0.8 kcal/mol, barrier 28.3 ± 0.8 kcal/mol


From C[Si]1(O)CC1=S
→ C=C([S-])[Si](C)=[OH+]: energy change 1.7 ± 0.4 kcal/mol, barrier 7.0 ± 0.4 kcal/mol
→ C=C1S[Si]1(C)O: energy change -34.1 ± 0.4 kcal/mol, barrier 11.1 ± 0.4 kcal/mol
→ C/[Si](O)=C\C=S: energy change -7.6 ± 0.4 kcal/mol, barrier 50.5 ± 0.4 kcal/mol


From BrC1=C2SC12
→ S=C1C=C1Br: energy change -35.5 ± 0.3 kcal/mol, barrier 31.7 ± 2.1 kcal/mol
→ BrC1C2=[C-][S+]21: energy change 15.6 ± 0.3 kcal/mol, barrier 63.7 ± 0.4 kcal/mol


From C[C@@H]1[Si@H](S)[C@@]1(C)O
→ C/C=C(/C)[SiH](O)S: energy change -57.6 ± 0.5 kcal/mol, barrier 28.4 ± 0.5 kcal/mol
→ C[C@H](O)[C@H](C)[SiH]=S: energy change -18.7 ± 0.5 kcal/mol, barrier 35.3 ± 0.5 kcal/mol
→ CCC(C)(O)[SiH]=S: energy change -16.7 ± 0.5 kcal/mol, barrier 36.9 ± 0.5 kcal/mol
→ CC[SiH](S)C(C)=O: energy change -28.8 ± 0.5 kcal/mol, barrier 68.3 ± 0.5 kcal/mol


From C=C[C@]1(C)[C@H](C)[C@@H]1O
→ C=CC(O)/C(C)=C\C: energy change -6.7 ± 0.3 kcal/mol, barrier 35.7 ± 0.3 kcal/mol
→ C/C=C(\C)C(C)C=O: energy change -19.0 ± 0.3 kcal/mol, barrier 38.0 ± 0.3 kcal/mol
→ C=CC(O)/C(C)=C/C: energy change -7.9 ± 0.3 kcal/mol, barrier 51.4 ± 0.3 kcal/mol
→ C=C[C@H](C)[C@H](C)C=O: energy change -15.9 ± 0.3 kcal/mol, barrier 69.8 ± 0.3 kcal/mol
→ CC(C=O)C1(C)CC1: energy change -12.7 ± 0.3 kcal/mol, barrier 76.7 ± 2.0 kcal/mol